Retro-[4+2] cycloaddition, calculated (electronic energies, gas phase; products apart; closed-shell steps only)

reaction energy, barrier in kcal/mol
C=C1OC(F)=C=C(N)C1C>>C=C=CC.NC#CC(=O)F  16.5 ± 0.7  51.2 ± 0.7
CC1=NCC(Cl)=NC1C>>C=C(Cl)/N=C\C.CC#N  27.7 ± 0.6  62.1 ± 0.7
CCC1=C=CNC(C)O1>>CC=O.CCC#CC=N  -2.3 ± 0.6  23.0 ± 0.6
CC1(C)SNN=CC1=C=O>>CC(C)=S.N=NC=C=C=O  53.9 ± 0.7  59.7 ± 0.8
CC(C)=C1CCCC(C)=C1O>>C=C.C=C(C)C(O)=C=C(C)C  56.9 ± 0.5  80.0 ± 0.4
CCC1=CCC=NS1>>C#N.C=CC(=S)CC  20.3 ± 0.6  42.6 ± 0.6
OC1=C(Br)OCOC1>>C=C(O)C(=O)Br.C=O  3.6 ± 0.6  35.5 ± 0.6
CC1=N[C@H](C)[C@]2(C)N[C@@H]2S1>>C/C=N/C(C)=S.CC1=CN1  77.7 ± 0.7  78.1 ± 0.7
C=C[C@H](C)[C@@]1(Cl)OC=CCO1>>C=CC(C)C(=O)Cl.C=CC=O  7.4 ± 0.8  34.6 ± 0.8
C[C@H]1C=C=CO[C@@H]1C>>C#C/C=C\C.CC=O  -2.5 ± 0.3  35.5 ± 0.4
C=C1ON=C(N=C=S)SN1P>>C=C=NP.O=NC(=S)N=C=S  35.2 ± 2.1  49.0 ± 0.8
CC1CCC=C(CN)C1>>C=CC.C=CC(=C)CN  45.0 ± 0.6  69.8 ± 0.7